Calculated start, saddle point and product (gas phase, electronic energies; from a machine-learned potential, ±3 kJ/mol)

C[C@@H](F)[C@]1(O)CCB1N → C/C=C(/O)CCB(N)F

Start (Å)
C 2.5 0.0 0.5
C 1.3 0.5 -0.3
F 1.3 -0.1 -1.5
C -0.1 0.3 0.4
O -0.1 1.0 1.6
C -0.5 -1.2 0.4
C -1.4 -1.1 -0.8
B -1.4 0.4 -0.5
N -2.2 1.5 -0.8
H 3.4 0.2 -0.1
H 2.4 -1.0 0.7
H 2.6 0.6 1.4
H 1.4 1.6 -0.5
H 0.5 0.6 2.2
H -1.0 -1.4 1.4
H 0.3 -1.9 0.3
H -1.0 -1.5 -1.7
H -2.4 -1.6 -0.7
H -2.0 2.4 -0.4
H -3.1 1.4 -1.3

Saddle point (Å), 115 kJ/mol above the start
C 2.2 -0.5 -0.3
C 1.3 0.6 0.0
F 0.5 0.8 -1.6
C 0.0 0.5 0.8
O -0.2 1.5 1.7
C -0.5 -0.9 1.0
C -1.0 -1.1 -0.5
B -0.9 0.4 -0.7
N -1.9 1.3 -1.0
H 2.8 -0.2 -1.1
H 1.7 -1.4 -0.5
H 2.8 -0.6 0.6
H 1.7 1.6 0.1
H 0.3 1.3 2.5
H -1.4 -0.9 1.7
H 0.2 -1.7 1.4
H -0.4 -1.8 -1.1
H -2.0 -1.6 -0.5
H -1.9 2.3 -0.8
H -2.9 1.0 -1.2

Product (Å), -226 kJ/mol from the start
C 2.4 -0.9 0.7
C 1.5 0.2 1.2
F -1.4 0.5 -3.1
C 0.2 0.3 1.1
O -0.6 1.3 1.6
C -0.7 -0.8 0.5
C -0.7 -0.8 -1.1
B -1.3 0.5 -1.8
N -1.8 1.7 -1.1
H 3.0 -0.6 -0.1
H 1.8 -1.7 0.4
H 3.0 -1.3 1.5
H 2.0 1.1 1.7
H 0.0 2.0 2.0
H -1.7 -0.6 0.9
H -0.4 -1.8 0.8
H 0.3 -0.9 -1.4
H -1.3 -1.6 -1.4
H -2.2 2.4 -1.7
H -1.7 1.8 -0.1

Bond lengths, start to saddle to product (Å; atoms in order): C2-F3 1.40, 1.75, 5.22; C4-B8 1.60, 1.71, 3.25; F3-B8 2.88, 1.65, 1.35


CC(=O)OC(F)Cl → CC(=O)Cl.O=CF

Start (Å)
C 0.4 1.6 0.7
F 1.5 2.3 0.5
Cl 0.0 1.5 2.5
O 0.6 0.3 0.2
C -0.5 -0.4 -0.1
C -0.1 -1.7 -0.7
O -1.6 -0.0 -0.0
H -0.5 2.0 0.3
H -0.9 -2.4 -0.6
H 0.8 -2.1 -0.2
H 0.2 -1.6 -1.8

Saddle point (Å), 156 kJ/mol above the start
C 0.6 1.6 0.2
F 1.7 2.2 0.6
Cl -0.2 0.4 2.0
O 0.7 0.7 -0.7
C -0.8 -0.3 -0.3
C -0.1 -1.7 -0.2
O -1.8 0.1 -0.6
H -0.3 2.2 0.3
H -0.8 -2.3 0.4
H 0.8 -1.6 0.3
H 0.0 -2.0 -1.2

Product (Å), 5 kJ/mol from the start
C 1.2 1.9 -0.2
F 1.9 3.0 -0.2
Cl -0.7 -0.3 2.1
O 1.6 0.8 -0.3
C -1.0 -0.5 0.4
C -0.5 -1.8 -0.1
O -1.6 0.4 -0.2
H 0.1 2.2 -0.1
H -0.9 -2.6 0.4
H 0.6 -1.8 0.0
H -0.7 -1.9 -1.2

Changing bonds at start, saddle and product (Å; atoms numbered as listed): C1-Cl3 1.77, 2.33, 3.72; O4-C5 1.37, 1.86, 2.98; Cl3-C5 3.28, 2.46, 1.79


C/C=C(\N)OC(C)(Cl)OC → CC#CN.COC(C)=O.Cl

Start (Å)
C -2.7 0.3 -2.1
C -1.9 -0.4 -1.1
C -1.3 0.2 -0.1
N -1.3 1.6 0.2
O -0.5 -0.6 0.8
C 0.8 -0.7 0.6
C 1.4 -1.4 1.8
Cl 1.2 -1.7 -0.9
O 1.3 0.6 0.4
C 2.7 0.7 0.3
H -3.8 0.1 -2.0
H -2.4 0.1 -3.1
H -2.6 1.4 -2.0
H -1.8 -1.5 -1.2
H -0.5 1.9 0.6
H -2.1 1.8 0.8
H 1.2 -0.8 2.7
H 0.9 -2.3 1.9
H 2.4 -1.6 1.7
H 3.2 0.5 1.2
H 2.9 1.8 0.0
H 3.1 0.1 -0.5

Saddle point (Å), 137 kJ/mol above the start
C -2.1 0.3 -2.4
C -1.6 -0.0 -1.1
C -1.7 0.8 -0.1
N -1.8 1.9 0.6
O -0.7 -0.4 1.4
C 0.5 -0.5 1.3
C 1.4 -1.6 1.8
Cl 0.8 -2.0 -1.4
O 1.1 0.6 0.7
C 2.5 0.5 0.3
H -2.9 -0.4 -2.7
H -1.3 0.2 -3.1
H -2.5 1.3 -2.5
H -1.0 -1.0 -1.0
H -1.0 2.5 0.7
H -2.6 2.0 1.2
H 2.0 -1.2 2.7
H 0.7 -2.4 2.2
H 2.0 -2.0 1.1
H 3.1 0.3 1.1
H 2.7 1.4 -0.2
H 2.5 -0.3 -0.5

Product (Å), 70 kJ/mol from the start
C -2.0 0.2 -3.6
C -1.9 0.6 -2.2
C -1.8 1.0 -1.1
N -1.8 1.5 0.2
O -0.7 -0.1 2.5
C 0.4 -0.2 2.2
C 1.2 -1.5 2.4
Cl 0.4 -1.6 -1.2
O 1.0 0.8 1.5
C 2.3 0.7 1.0
H -2.7 -0.7 -3.6
H -1.0 -0.1 -4.0
H -2.5 1.0 -4.2
H -0.5 -0.6 -1.4
H -0.8 1.8 0.5
H -2.1 0.9 0.9
H 2.1 -1.3 3.0
H 0.6 -2.2 2.9
H 1.6 -1.9 1.5
H 3.0 0.4 1.8
H 2.6 1.6 0.6
H 2.4 -0.1 0.3

Changing bonds at start, saddle and product (Å; atoms numbered as listed): C2-H14 1.08, 1.10, 2.04; C3-O5 1.41, 2.17, 3.91; C6-Cl8 1.86, 3.03, 3.65; Cl8-H14 3.03, 2.12, 1.31